Calculated barriers (gas phase, electronic energies; relative to separate molecules; closed-shell steps only; from a machine-learned potential)

F[C@@H]1C[C@H]1OC(P)=S
→ F[C@@H]1C[C@H]1OC(=P)S: barrier 40.3 ± 0.6 kcal/mol  ([1,3] hydrogen shift)
→ O=C(P)SC/C=C/F: barrier 43.0 ± 0.6 kcal/mol
→ FC1C=C1.O=C(P)S: barrier 54.7 ± 0.6 kcal/mol
→ F[C@@H]1C[C@H]1O[C@@H]1PS1: barrier 55.5 ± 2.1 kcal/mol
→ F[C@@H]1C[C@H]1O[C@H]1PS1: barrier 55.8 ± 2.1 kcal/mol
→ O[C@@H]1C[C@H]1F.P=C=S: barrier 59.4 ± 0.6 kcal/mol
→ O=CCC(F)C(P)=S: barrier 66.6 ± 0.6 kcal/mol
→ O=CC(F)CC(P)=S: barrier 66.9 ± 0.6 kcal/mol

* * *

C=COC.CC#CCOC
→ C=C=C(CCOC)COC: barrier 33.8 ± 0.4 kcal/mol  (addition)
→ COC=C=C(C)CCOC: barrier 36.4 ± 0.4 kcal/mol  (addition)
→ COC=C=C(C)C(C)OC: barrier 38.0 ± 0.4 kcal/mol  (addition)
→ C=C=C(COC)C(C)OC: barrier 41.6 ± 0.4 kcal/mol  (addition)

* * *

CCC(=C=O)CN=O
→ C=C(CC)C(=O)N=O: barrier 29.1 ± 2.1 kcal/mol  ([1,3] shift of a group)
→ CCC(=C=O)/C=N/O: barrier 58.6 ± 0.6 kcal/mol  ([1,3] hydrogen shift)

* * *

CSC1COCCO1
→ COCCOCC=S: barrier 81.1 ± 0.6 kcal/mol
→ C=COCC(O)SC: barrier 86.2 ± 0.6 kcal/mol
→ C=C(OCCO)SC: barrier 88.3 ± 0.6 kcal/mol
→ C=COC(CO)SC: barrier 89.7 ± 0.6 kcal/mol
→ CSCC1OCCO1: barrier 100.5 ± 0.6 kcal/mol

* * *

C=NC1CC=N1.N[C@@]12CN[C@@H]1N2
→ C=N[C@H]1C[C@H](N2C[C@@]3(N)N[C@@H]23)N1: barrier 38.3 ± 0.8 kcal/mol  (addition)
→ C=N[C@@H](C)/N=C\N1C[C@@]2(N)N[C@@H]12: barrier 69.4 ± 0.8 kcal/mol

* * *

CCOC.CS
→ CCSC.CO: barrier 68.2 ± 0.4 kcal/mol
→ CCO.CSC: barrier 71.8 ± 0.5 kcal/mol
→ C.CCOCS: barrier 87.6 ± 2.0 kcal/mol
→ CCCS.CO: barrier 95.7 ± 2.0 kcal/mol
→ CCO.CCS: barrier 97.1 ± 2.0 kcal/mol

* * *

CC(C)(N)C1(F)CC(=O)C1
→ C=C(F)C(C)(C)N.C=C=O: barrier 52.8 ± 0.7 kcal/mol  (retro-[2+2] cycloaddition)
→ CC1(C)N[C@]2(O)C[C@@]1(F)C2: barrier 57.5 ± 0.7 kcal/mol
→ C=C(CC(=O)F)C(C)(C)N: barrier 66.5 ± 0.7 kcal/mol
→ CC(C)(N)C1(F)C=C(O)C1: barrier 79.9 ± 0.7 kcal/mol
→ C[C@]1(F)CC(=O)C[C@@]1(C)N: barrier 90.2 ± 0.7 kcal/mol
→ CC(C)=N.O=C1CC(F)C1: barrier 104.7 ± 0.7 kcal/mol

* * *

CCCOC.S
→ CCCO.CS: barrier 65.7 ± 0.4 kcal/mol
→ CC.COCS: barrier 81.4 ± 0.4 kcal/mol

* * *

C=CCCOC.[SiH4]
→ COCCC(C)[SiH3]: barrier 53.5 ± 0.5 kcal/mol  (addition)
→ COCCCC[SiH3]: barrier 59.9 ± 0.5 kcal/mol  (addition)
→ C.C=CCCO[SiH3]: barrier 69.1 ± 0.5 kcal/mol
→ C=CCC.CO[SiH3]: barrier 69.8 ± 0.6 kcal/mol
→ C=CC([SiH3])COC.[H][H]: barrier 78.2 ± 0.5 kcal/mol

* * *

C/C(=C/O)OC(O)/N=C(/C)N
→ CC(=O)[C@@H](O)[C@@](C)(N)/N=C/O: barrier 27.6 ± 0.8 kcal/mol  ([3,3] sigmatropic shift)
→ C=C(N)NC(O)O/C(C)=C\O: barrier 68.8 ± 0.8 kcal/mol  ([1,3] hydrogen shift)
→ C/C(N)=N/C(O)O.C=C=CO: barrier 89.5 ± 0.8 kcal/mol

* * *

C#CNOCN.[SiH3][C@]12C[C@H]1C2
→ NCONC#CCC1([SiH3])CC1: barrier 71.5 ± 0.8 kcal/mol

* * *

O=[N+]([O-])COCc1ccncc1
→ O=NOCOCc1ccncc1: barrier 50.5 ± 0.8 kcal/mol  ([1,2] shift of a group)
→ ON1COC(c2ccncc2)O1: barrier 54.3 ± 2.2 kcal/mol
→ C=C1C=CN=CC1.O=C[N+](=O)[O-]: barrier 59.0 ± 0.8 kcal/mol
→ [O-]/[N+](O)=C\OCc1ccncc1: barrier 66.5 ± 0.8 kcal/mol  ([1,3] hydrogen shift)